Isomers by computed energy, kcal/mol (gas phase, electronic energies; best shapes found; from a machine-learned potential, ±0.6 kcal/mol)

C=CC1=CN=CC1Br  0.0
C=C=C1C=NCC1Br  12.9
C=C=C1C=CNC1Br  13.5
C#CC1=CNCC1Br  16.7
C=N/C=C1/C(=C)C1Br  50.5